Isomers by computed energy, kcal/mol (gas phase, no zero-point energy; best shapes found; from a machine-learned potential, ±0.6 kcal/mol)

isomer,energy
NC(=S)/C=C/C#CF,0.0
N/C(C=S)=C\C#CF,5.8
N=C1SC1C=C=CF,6.9
N/C(C=S)=C/C#CF,9.1
N[C@@]12S[C@@H]1[C@H]2C#CF,43.6